Computed reactions and their energies (gas phase, no zero-point energy; relative to separate molecules; products apart, ions in contact; closed-shell steps only)

Reactions of CC#CC(C)(PC)N(C)N

| product | reaction energy (eV) | kind |
|---|---|---|
| CC#C/C(C)=P/C.CNN | 0.71 ± 0.03 |  |
| C=P.CC#CC(C)N(C)N | 1.21 ± 0.03 |  |

---

Reactions of CNOSCOF

| product | reaction energy (eV) | kind |
|---|---|---|
| CNOSC=O.F | -3.46 ± 0.02 | loss of hydrogen fluoride |
| CNOSC(O)F | -3.60 ± 0.02 |  |

---

Reactions of C=C/C(C)=C1\CCC(=S)C1=O

| product | reaction energy (eV) | kind |
|---|---|---|
| C/C=C(/C)C1=CCC(=S)C1=O | -0.12 ± 0.03 | [1,5] hydrogen shift |
| C/C=C(/C)[C@@]12C[C@@H]1C(=S)C2=O | 1.13 ± 0.03 |  |
| C/C=C(\C)C1=CCC(=S)C1=O | -0.19 ± 0.03 | [1,5] hydrogen shift |
| C=C[C@]1(C)[C@@H]2C(=O)C(=S)C[C@@H]21 | 0.45 ± 0.03 |  |

---

Reactions of CNC1COCO1

| product | reaction energy (eV) | kind |
|---|---|---|
| C/N=C/COCO | 0.27 ± 0.02 |  |
| C[NH2+]C1[CH-]OCO1 | 2.92 ± 0.02 | [1,3] hydrogen shift |
| C=C(NC)OCO | 0.16 ± 0.02 |  |
| CNC(C)OC=O | -0.89 ± 0.02 |  |

---

Reactions of C1=CCSCC1.O=C1SSC1=S

| product | reaction energy (eV) | kind |
|---|---|---|
| O=C1SS[C@@H]1S[C@@H]1C=CSCC1 | -0.84 ± 0.04 | addition |
| O[C@@]1([C@H]2C=CSCC2)SSC1=S | -0.66 ± 0.04 | addition |
| O[C@@]1([C@H]2C=CCSC2)SSC1=S | -0.45 ± 0.04 | addition |

---

Reactions of n1no[nH]o[nH]1

| product | reaction energy (eV) | kind |
|---|---|---|
| N#N.N=O.N=O | -2.72 ± 0.02 |  |
| N#[NH+].N=O.[N-]=O | -0.65 ± 0.02 |  |

---

Reactions of CO/C(C)=C(\C)C(C)(C)C

| product | reaction energy (eV) | kind |
|---|---|---|
| C.C=C(OC)C(C)=C(C)C | 0.46 ± 0.02 | loss of methane |

---

Reactions of CCN1OC1CCO

| product | reaction energy (eV) | kind |
|---|---|---|
| CCN(C=O)CCO | -2.54 ± 0.02 |  |
| CCNC(=O)CCO | -2.99 ± 0.02 |  |
| C/C=N/C(O)CCO | -1.86 ± 0.02 |  |
| C/C=N\C(O)CCO | -1.73 ± 0.02 |  |